Calculated reactions and barriers (gas phase, no zero-point energy; reactants and products apart; closed-shell steps only)

C=CCC(C)=[S:1].CN(C=S)C[NH2:2] → C=CC[C-](C)[SH+:1][NH:2]CN(C)C=S (addition): broken N2–H3; formed S1–N2, S1–H3; barrier 256 ± 4 kJ/mol, energy change 175 ± 4 kJ/mol

* * *

CN(C)/C(=C1\CC1=[CH2:1])[CH3:2] → CN(C)C(C1=C([CH3:1])C1)=[CH2:2] ([1,5] hydrogen shift): broken C2–H3; formed C1–H3; barrier 191 ± 3 kJ/mol, energy change 6 ± 3 kJ/mol

C=[C:1]1[CH2:2]/[C:3]1=C(/C)N(C)C → C=[CH:1][CH:2]=[C:3]=C(C)N(C)C (rearrangement): broken C1–C3, C2–H4; formed C1–H4; barrier 344 ± 3 kJ/mol, energy change -53 ± 3 kJ/mol

C=[C:1]1/C(=C(/N(C)C)[CH3:3])[CH2:2]1 → C=[CH:1]C(C(N(C)C)=[CH2:3])=[CH2:2] (rearrangement): broken C1–C2, C3–H4; formed C1–H4; barrier 350 ± 3 kJ/mol, energy change -100 ± 3 kJ/mol

* * *

N=C1C[NH:1][S:2][CH2:3]1 → N=C(C[NH2:1])[CH:3]=[S:2] (rearrangement): broken N1–S2, C3–H4; formed N1–H4; barrier 260 ± 2 kJ/mol, energy change 11 ± 2 kJ/mol

C1C(=[NH:1])[CH2:4][S:3][NH:2]1 → C(C([NH2:1])=[CH2:4])[N:2]=[S:3] (rearrangement): broken N2–H5, S3–C4; formed N1–H5; barrier 292 ± 9 kJ/mol, energy change 115 ± 9 kJ/mol

N=C1C[S:2]N[CH2:1]1 → [NH-]C1=[CH:1]N[SH+:2]C1 (hydrogen shift): broken C1–H3; formed S2–H3; barrier 299 ± 2 kJ/mol, energy change 283 ± 2 kJ/mol

C1SN[CH2:2]C1=[NH:1] → C1SN[CH:2]=C1[NH2:1] ([1,3] hydrogen shift): broken C2–H3; formed N1–H3; barrier 301 ± 2 kJ/mol, energy change 14 ± 2 kJ/mol

C1NS[CH2:3][C:2]1=[NH:1] → C(NS[CH3:3])[C:2]#[N:1] (rearrangement): broken N1–H4, C2–C3; formed C3–H4; barrier 408 ± 2 kJ/mol, energy change 7 ± 2 kJ/mol

* * *

CP[N:3](C#[CH:4])[S:2]C#[CH:1] → CP[N:3]=C=[CH:4][CH:1]=C=[S:2] ([3,3] sigmatropic shift): broken S2–N3; formed C1–C4; barrier 57 ± 2 kJ/mol, energy change -186 ± 2 kJ/mol

C#C[N:3]([S:2]C#[CH:1])[PH:4]C → C#C/[N:3]=[P:4]\C.C(=[CH2:1])=[S:2] (fragmentation): broken S2–N3, P4–H5; formed C1–H5; barrier 105 ± 2 kJ/mol, energy change -35 ± 3 kJ/mol

C#CS[N:1](C#[CH:2])[PH:3][CH3:4] → C#CS[N:1]=C=[CH2:2].[PH:3]=[CH2:4] (fragmentation): broken N1–P3, C4–H5; formed C2–H5; barrier 179 ± 2 kJ/mol, energy change 78 ± 2 kJ/mol

* * *

C[C@@:1]12C[C@@H]([CH:2]=N1)[CH2:3]2 → C[C:1]1=N[C@@H:2]2[C@H](C1)[CH2:3]2 ([1,3] shift of a group): broken C1–C3; formed C2–C3; barrier 167 ± 2 kJ/mol, energy change -66 ± 2 kJ/mol

C1=[N:3][C@:2]2([CH3:1])C[C@H]1C2 → C(C1C[C:2](=[CH2:1])C1)=[NH:3] (rearrangement): broken C1–H4, C2–N3; formed N3–H4; barrier 348 ± 2 kJ/mol, energy change 15 ± 2 kJ/mol

* * *

O=C=[C:3]1/C(=N/[CH3:1])[CH2:2]1 → O=C=[C:3]=C(N=[CH2:1])[CH3:2] (rearrangement): broken C1–H4, C2–C3; formed C2–H4; barrier 205 ± 2 kJ/mol, energy change -69 ± 2 kJ/mol

O=[C:2]=C1C/C1=N\[CH3:1] → O=[CH:2]C1=C(N=[CH2:1])C1 ([1,5] hydrogen shift): broken C1–H3; formed C2–H3; barrier 299 ± 2 kJ/mol, energy change 33 ± 2 kJ/mol